Loss of propene: 6 computed examples (electronic energies, gas phase; closed-shell steps only)

barrier in kJ/mol
C=CC[C@@H](O)[C@H](C)O>>C=CC.CC(O)C=O  189 ± 1
C#CN(CCC)C(S)CC>>C=C=NC(S)CC.C=CC  214 ± 3
CC=C=C(OCC)C(C)C>>C=CC.CCC#COCC  294 ± 2
CCCOC/N=C\O>>C=CC.O/C=N\CO  319 ± 2
C=C(C)[C@@]1(F)[SiH2]CC[C@@H]1C>>C=CC.CC1=C(F)[SiH2]CC1  339 ± 3
C=CC[C@@H](O)[C@@H](O)N(C)C>>C=CC.CN(C)C(O)C=O  378 ± 3